Computed reactions, easiest found (electronic energies, gas phase; reactants and products apart; closed-shell steps only)

reaction, reaction energy, barrier (kJ/mol)
C=C=C1OCCCC1(C)C=C >> C/C1=C\CCC#COCCC1  50 ± 2  162 ± 2
C=C=C1OCCCC1(C)C=C >> C=CCC(C)(C=C)C(=O)C=C  -55 ± 2  255 ± 2
C=C=C1OCCCC1(C)C=C >> C=CC(C)(C#CC)CCC=O  -2 ± 2  288 ± 2
C=C=C1OCCCC1(C)C=C >> C=C=C(O)C(C)(C=C)CC=C  46 ± 2  327 ± 2
C=C(Br)C1OC1=O >> C=C(Br)C=O.[C-]#[O+]  -61 ± 2  109 ± 2
C=C(Br)C1OC1=O >> O=C1C=C(Br)CO1  -160 ± 2  135 ± 9
C=C(Br)C1OC1=O >> O=C1CC(Br)=CO1  -141 ± 2  213 ± 2
C=C=CCONC#CN >> C=C=CC=O.N=C=CN  -182 ± 3  76 ± 3
C=C=CCONC#CN >> C=C=CCOC(N)=C=N  -183 ± 3  140 ± 9
C=C=CCONC#CN >> C=C(C(N)=C=N)C1CO1  -252 ± 3  166 ± 9
C=C=CCONC#CN >> C=C=CCO.N=C=C=N  -72 ± 3  182 ± 3
C=C=CCONC#CN >> C=C/C=C(/N)C#N.C=O  -350 ± 3  187 ± 3
C=CS[C@@](N)(OC)[C@H](C)O >> CC=S.COC(=N)C(C)O  24 ± 3  128 ± 3
C=CS[C@@](N)(OC)[C@H](C)O >> CC=S.CO/C(N)=C(\C)O  82 ± 3  200 ± 3
C=CS[C@@](N)(OC)[C@H](C)O >> C.C=CSC(N)(C=O)OC  67 ± 3  400 ± 9
C=CS[C@@](N)(OC)[C@H](C)O >> CO[C@]1(N)SCCC[C@@H]1O  -83 ± 3  420 ± 3
CC/C(=N\C)[C@@]1(C)C[C@H]1C >> C=CC/C(C)=C(/CC)NC  7 ± 3  148 ± 3
N#CCCN1CC1 >> CC/N=C/CC#N  -73 ± 2  282 ± 9
N#CCCN1CC1 >> N=C=CCN1CC1  115 ± 2  397 ± 2
N#CCCN1CC1 >> N=C1CCN2CC12  -3 ± 2  414 ± 2
CC[C@@]1(OC)OCC[C@@H]1O >> CC[C@@]12OCC[C@@H]1O2.CO  122 ± 2  220 ± 2
CC[C@@]1(OC)OCC[C@@H]1O >> CCC(=O)C(O)CCOC  9 ± 2  305 ± 2
CC[C@@]1(OC)OCC[C@@H]1O >> C/C=C(\OC)C(O)CCO  76 ± 2  318 ± 2
CC[C@@]1(OC)OCC[C@@H]1O >> C=C[C@H](O)[C@](O)(CC)OC  51 ± 2  381 ± 2
CC[C@@]1(OC)OCC[C@@H]1O >> CCOC(C=O)(CC)OC  64 ± 2  381 ± 2
C[C+](C)C(C)CO >> CC1C[OH+]C1(C)C  -18 ± 1  9 ± 1
C[C+](C)C(C)CO >> CC1(C)CCC[OH+]1  -81 ± 1  92 ± 1
C=C(CN)N=N.FC1(S)CCN1 >> C/C(CN)=N\NSC1(F)CCN1  -94 ± 4  140 ± 4
C=C(CN)N=N.FC1(S)CCN1 >> NC/C(C[C@@H]1C[C@](F)(S)N1)=N/N  -138 ± 4  170 ± 9
C=C(CN)N=N.FC1(S)CCN1 >> NC/C(C[C@@H]1C[C@@](F)(S)N1)=N/N  -136 ± 4  177 ± 9
C=C(CN)N=N.FC1(S)CCN1 >> NC/C(C[C@@H]1CN[C@]1(F)S)=N/N  -122 ± 4  211 ± 4
C=C(CN)N=N.FC1(S)CCN1 >> C/C(CN)=N\N[C@@H]1CN[C@]1(F)S  -110 ± 4  238 ± 4
N[C@@]1(CF)C[C@H](Cl)C[C@]1(N)Cl >> Cl.N=C1C[C@@H](Cl)C[C@@]1(N)CF  59 ± 3  92 ± 3
N[C@@]1(CF)C[C@H](Cl)C[C@]1(N)Cl >> Cl.N[C@@]1(CF)CC=C[C@]1(N)Cl  81 ± 3  235 ± 3
N[C@@]1(CF)C[C@H](Cl)C[C@]1(N)Cl >> Cl.N[C@]1(Cl)CC=C[C@@]1(N)CF  87 ± 3  268 ± 3
N[C@@]1(CF)C[C@H](Cl)C[C@]1(N)Cl >> N[C@]1(Cl)C[C@@H](Cl)C[C@@]1([NH3+])[CH-]F  298 ± 3  346 ± 3
C=N/C(CC)=C(\Cl)SC >> CC/C(=N/C)C1(Cl)CS1  -3 ± 3  307 ± 3
CSC(C)=O.N#CC(=O)N1NO1 >> CSC1(C#N)ON1NOC(C)=O  -54 ± 4  187 ± 4